Isomers by computed energy, eV (gas phase, electronic energies; best shapes found; machine-learned potential)

isomer,energy
C=C1C[C@@H](N)CN[C@@]1(C)N,0.00
C=C(CC(N)CN)C(C)=N,0.36 ± 0.03
C=C(C)C(C)(N)NCC=N,0.73 ± 0.03

---

isomer,energy
OC[C@@H](F)[C@@H]1B(O)N[C@H]1F,0.00
OBN/C(=C/F)C(F)CO,0.56 ± 0.03
OB[C@@]1([C@H](F)CO)N[C@H]1F,1.79 ± 0.03

---

isomer,energy
N/N=C(\N)CCCP,0.00
N=C(CCCP)NN,0.21 ± 0.02
NN[C@@]1(N)CC[C@@H]1P,0.95 ± 0.02

---

isomer,energy
CC1CC=[O+]C1,0.00
C[C+](C)C1CO1,1.66 ± 0.01
CCCC1=[O+]C1,1.68 ± 0.01
CCCC1C=[O+]1,2.14 ± 0.01
CC[CH+]C1CO1,2.19 ± 0.01
C[CH+]CC1CO1,2.32 ± 0.01

---

isomer,energy
O=C(Br)C1=C(O)COC1F,0.00
O=C(Br)C1=COCC1(O)F,0.07 ± 0.03
O=C1COC(F)/C1=C(/O)Br,0.30 ± 0.03
O=C1C(Br)=C(O)COC1F,0.40 ± 0.03

---

isomer,energy
NC(N)=C(C=O)/C=C/Cl,0.00
N=C(N)/C(C=O)=C\CCl,0.16 ± 0.03
N=C(N)C(=C\O)/C=C/Cl,0.17 ± 0.03
N=C1NC(O)/C1=C/CCl,0.93 ± 0.03